Partners for C=C(C)C1=CC1: lowest calculated barriers found (electronic energies, gas phase; relative to separate molecules; machine-learned potential, ±0.6 kcal/mol)

- ozone → C=C(C)[C@@]12C[C@@H]1OOO2 (barrier 1 kcal/mol, reaction energy -73 kcal/mol)
- formonitrile oxide → C=C(C)[C@@]12C=NO[C@@H]1C2 (barrier 10 kcal/mol, reaction energy -66 kcal/mol)
- hydrogen bromide → CC(CBr)=C1CC1 (barrier 16 kcal/mol, reaction energy -32 kcal/mol)
- 1,3-butadiene → C=C(C)[C@@]12CC=CC[C@@H]1C2 (barrier 17 kcal/mol, reaction energy -65 kcal/mol)
- isoprene → C=C(C)[C@@]12CC=C(C)C[C@@H]1C2 (barrier 18 kcal/mol, reaction energy -65 kcal/mol)
- imidazole → C=C(C)[C@@]12C[C@@H]1[C@@H]1N=C[C@H]2N1 (barrier 18 kcal/mol, reaction energy -19 kcal/mol)
- boron trifluoride → C=C(C)[C@@]1(F)C[C@@H]1B(F)F (barrier 21 kcal/mol, reaction energy -5 kcal/mol)
- aniline → C=C(C)[C@@]12C[C@@H]1[C@H]1C=C[C@]2(N)C=C1 (barrier 23 kcal/mol, reaction energy -11 kcal/mol)
- pyridine → C[C@@]1(C2=CC2)C[C@H]2C=C[C@@H]1C=N2 (barrier 30 kcal/mol, reaction energy -1 kcal/mol)
- methylamine → CNCC(C)=C1CC1 (barrier 36 kcal/mol, reaction energy -29 kcal/mol)